Calculated start, saddle point and product (electronic energies, gas phase; ±0.5 kcal/mol)

CON(S)PC → CO.CPN=S (loss of methanol)

Reactant (Å):
C 0.82 -0.68 1.68
O 0.06 -0.85 0.50
N -0.83 0.26 0.37
S -2.33 -0.03 1.13
P -0.96 0.80 -1.27
C 0.82 1.04 -1.64
H 1.47 -1.55 1.74
H 0.18 -0.64 2.56
H 1.42 0.24 1.63
H -2.82 -0.98 0.31
H -1.09 -0.47 -1.89
H 1.17 1.92 -1.10
H 1.42 0.18 -1.38
H 0.92 1.24 -2.71

Transition state (Å), 37.7 kcal/mol above it:
C 0.65 -0.88 1.63
O -0.18 -0.87 0.45
N -0.92 0.58 0.42
S -2.49 -0.04 0.94
P -0.98 1.14 -1.22
C 0.80 1.11 -1.64
H 1.01 -1.90 1.74
H 0.06 -0.58 2.49
H 1.47 -0.20 1.46
H -1.28 -1.20 0.74
H -1.38 -0.05 -1.87
H 1.31 1.90 -1.08
H 1.26 0.15 -1.42
H 0.91 1.33 -2.70

Product (Å), at -7.8 kcal/mol:
C 0.88 -1.29 1.37
O 0.31 -1.59 0.11
N -1.41 1.24 0.50
S -2.57 0.35 1.11
P -1.25 1.52 -1.16
C 0.56 1.41 -1.37
H 1.17 -2.19 1.91
H 0.21 -0.69 2.00
H 1.78 -0.70 1.18
H -0.51 -2.06 0.26
H -1.67 0.30 -1.73
H 1.03 2.19 -0.78
H 0.92 0.43 -1.07
H 0.79 1.58 -2.42

Changing bonds at start, saddle and product (Å; atoms numbered as listed): O2-N3 1.44, 1.63, 3.33; S4-H10 1.35, 1.68, 3.28; O2-H10 2.89, 1.18, 0.96


CC1=COCC1N → C/C(C=O)=C/CN

Reactant (Å):
C -1.51 -0.97 0.86
C -0.22 -0.26 0.60
C 0.88 -0.26 1.35
O 1.90 0.54 0.91
C 1.49 1.02 -0.39
C -0.00 0.69 -0.56
N -0.25 0.18 -1.90
H -1.45 -1.59 1.75
H -2.33 -0.26 0.99
H -1.78 -1.62 0.02
H 1.09 -0.79 2.27
H 2.07 0.49 -1.15
H 1.71 2.08 -0.43
H -0.63 1.58 -0.44
H 0.16 -0.74 -2.01
H -1.25 0.08 -2.06

Transition state (Å), 60.0 kcal/mol above it:
C -1.37 -1.19 0.96
C -0.18 -0.35 0.63
C 0.94 -0.19 1.43
O 1.85 0.68 1.23
C 1.16 1.01 -0.81
C -0.19 0.71 -0.38
N -0.12 0.42 -1.86
H -1.14 -1.83 1.81
H -2.25 -0.59 1.22
H -1.67 -1.85 0.14
H 1.05 -0.86 2.29
H 1.86 0.19 -0.89
H 1.47 1.99 -1.12
H -0.84 1.57 -0.25
H -0.05 -0.56 -2.10
H -0.67 1.00 -2.47

Product (Å), at 2.5 kcal/mol:
C -1.36 -0.67 1.76
C -0.21 -0.28 0.87
C 1.12 -0.72 1.34
O 2.19 -0.29 0.95
C 0.66 0.79 -1.28
C -0.38 0.38 -0.29
N 0.05 0.89 -2.60
H -1.29 -0.18 2.73
H -2.31 -0.38 1.31
H -1.38 -1.74 1.93
H 1.10 -1.50 2.12
H 1.52 0.13 -1.22
H 1.03 1.79 -1.00
H -1.39 0.66 -0.57
H -0.16 -0.03 -2.96
H 0.70 1.30 -3.25

Changing bonds at start, saddle and product (Å; atoms numbered as listed): O4-C5 1.44, 2.18, 2.91; C6-N7 1.46, 1.51, 2.41; C5-N7 2.46, 1.75, 1.47